Lowest calculated barriers found (electronic energies, gas phase; relative to separate molecules; closed-shell steps only; ±0.8 kcal/mol)

reaction, barrier, reaction energy (kcal/mol)
CC/C=C/Cl.CSSC1CS1>>CC[C@@H](CCl)[C@@H]1S[C@H]1SSC,87,-29